Ring opening, calculated reaction energy (gas phase, no zero-point energy; closed-shell steps only)

reaction energy in kJ/mol
CC1(OCC=O)NS1 → C/C(=[NH+]/[S-])OCC=O: -22 ± 2
CN1CC(=O)C2=C1SCO2 → C=[O+]C1=C([S-])N(C)CC1=O: 107 ± 3
C=CC1=C(N=O)ON1 → C=CC(=N)C(=O)N=O: -215 ± 9
CCC1=C=C(O)OC(S)(Br)N1 → CC/C(C#CO)=[NH+]/C([O-])(S)Br: 47 ± 3
N=C1C=C(CO)C1 → C=C(C=C=N)CO: 0 ± 2
CC(C)C1=CCO1 → C=CC(=O)C(C)C: -108 ± 1
CC1=C(C(=S)CF)OC1 → C=C(C)C(=O)C(=S)CF: -91 ± 3
NO[C@H]1C=N[C@@H]1C=S → NO/C=C/N=C/C=S: -66 ± 2
CCCC1NS1 → CCC/C=[NH+]\[S-]: -14 ± 2
N#C[C@]1(C[C@@H]2N=CN2)CC[SiH2]1 → N#CC1(C/C=N\C=N)CC[SiH2]1: -31 ± 3
N[C@]12NN1[C@@](Cl)(CS)O2 → [NH-]N1C(=[NH2+])OC1(Cl)CS: 66 ± 3
CC1(C)CC=C1N=O → C=CC(N=O)=C(C)C: -38 ± 2
CC1=C[C@H]2C[C@@]12F → CC1=C(F)CC=C1: -201 ± 2
N#C[C@]1(C[C@@H]2N=CN2)CC[SiH2]1 → N#CC1(C/C=N/C=N)CC[SiH2]1: -43 ± 3
CC(S)=C1CSC1 → C=C(C[S-])C(C)=[SH+]: 172 ± 9